[3,3] sigmatropic shift, calculated barrier and reaction energy (gas phase, electronic energies; closed-shell steps only)

(barrier, reaction energy; kcal/mol)
CC#CCN(C=N)NO → C=C=C(C)N/C=N/NO: 45.6 ± 0.6, 2.5 ± 0.6
C=NC(=C)C(C)=C=CC=O → C=C=NCC(C#CC)C=O: 44.9 ± 0.7, 11.4 ± 0.7
C=CSC(CO)C(C)=C=S → C/C(=C\CO)C(=S)CC=S: 27.6 ± 0.7, -6.9 ± 0.7
COC(Cc1ccc(Cl)cc1)C(=O)[O-] → C=C1C=CC(Cl)=CC1O/C([O-])=C/OC: 79.8 ± 1.1, 70.8 ± 1.0
C=C(OC)OCC=O → C=COCC(=O)OC: 36.7 ± 0.3, -19.1 ± 0.3
Nc1ccc(CCC(=O)[O-])cc1 → C=C([O-])OC1C=C(N)C=CC1=C: 71.3 ± 0.8, 64.5 ± 0.9
C=C(O)CO/C=N/S → C=C(O)CN(S)C=O: 40.9 ± 0.6, -14.8 ± 0.6
C#CCC(C)C(=O)[O-] → C=C=CO/C([O-])=C\C: 57.0 ± 0.3, 37.0 ± 0.4
FC(=S)CC1C=NC1 → C=C(F)SN1C=CC1: 48.5 ± 0.6, 24.9 ± 0.6
S=C(Br)SN1CN=CC1=S → S=C(Br)SSC1=NCN=C1: 24.8 ± 0.7, -3.7 ± 0.7
C#CCC(C(=O)[O-])C(F)(F)F → C=C=CO/C([O-])=C\C(F)(F)F: 49.6 ± 0.8, 24.3 ± 0.8
C=CPC(C)/C(O)=N/CC → C/C=C(/O)N(CC)CC=P: 35.2 ± 0.7, 20.1 ± 0.7